Retro-[4+2] cycloaddition, calculated reaction energy (electronic energies, gas phase; products apart; closed-shell steps only; machine-learned potential, ±0.6 kcal/mol)

(reaction energy; kcal/mol)
CC1(N)C=C=NCC1>>C/C(N)=C/C#N.C=C  -26.7
CC1([SiH3])NCC=C=C1N>>C#C/C(N)=C(/C)[SiH3].C=N  10.9
C#CSC1=CCCCO1>>C#CSC(=O)C=C.C=C  22.4
C[C@H]1COC=C(Br)[C@H]1O>>C=CC.O=C/C(Br)=C/O  22.6
NCC1=CCCSC1O>>C=C/C(=C\O)CN.C=S  44.7
CCC1(O)COC=NN1>>C=C(O)CC.N=NC=O  35.4